[1,2] hydrogen shift, calculated barrier and reaction energy (electronic energies, gas phase; closed-shell steps only)

(barrier, reaction energy; kcal/mol)
N#Cc1[c-][nH+]cs1 → N#CC1=C=NCS1: 68.3 ± 0.5, +32.8 ± 2.1
Cc1occ(O)c1C → Cc1[oH+][c-]c(O)c1C: 93.2 ± 0.3, +87.2 ± 0.3
CCC/N=C(/C#N)C(=O)F → CC/C=[NH+]/C(C#N)=C(\[O-])F: 51.5 ± 0.7, -2.6 ± 0.7
CC(C)C=[SH+] → C[C+](C)CS: 14.4 ± 0.4, +11.4 ± 0.4
C=NCC(F)(CC)CC → C=[NH+][CH-]C(F)(CC)CC: 71.9 ± 0.6, +30.3 ± 0.6
C/C(CCF)=C1/N[SiH2]1 → C/C(CCF)=C1/[NH2+][SiH-]1: 48.5 ± 0.6, +10.5 ± 0.6
CCP1CC(C)=NO1 → CC[PH]1=CC(C)=NO1: 72.0 ± 0.6, +23.5 ± 0.6
CC/C(O)=N\SC → [CH2-][SH+]/N=C(/O)CC: 77.6 ± 0.5, +50.8 ± 0.5
C/C(O)=N\NC=O → C/C(O)=[NH+]\N=C/[O-]: 65.3 ± 0.5, +15.3 ± 0.5
N#Cc1[c-][nH+]cs1 → N#CC1=[C-][NH2+][C]S1: 85.5 ± 0.5, +64.8 ± 0.5
ClC1=NCNC1 → ClC1=NC[NH2+][CH-]1: 71.2 ± 0.5, +39.7 ± 0.4
CN1C2CN21 → CN1[C-]2C[NH+]21: 48.6 ± 0.3, +40.7 ± 0.3